Computed reactions, easiest found (electronic energies, gas phase; products apart; from a machine-learned potential, ±1.3 kJ/mol)

C=C1OCCC1(O)O
* C=C1OCCC1=O.O, energy change 29 kJ/mol; activation energy 182 kJ/mol  (loss of water)
* C[C@@]12OCC[C@]1(O)O2, energy change 29 kJ/mol; activation energy 199 kJ/mol
* C=COCCC(=O)O, energy change -29 kJ/mol; activation energy 316 kJ/mol
* C=C(OCC)C(=O)O, energy change -31 kJ/mol; activation energy 334 kJ/mol